Calculated relative energies of isomers, kJ/mol (gas phase, no zero-point energy; best shapes found)

C[C@@]1(S)C[C@@H](O)CC1=O  0
C[C@H](O)[C@@]1(C)CSC1=O  7 ± 3
CC(=O)C(C)(C=O)CS  40 ± 3
CC(CS)C(=O)CC=O  52 ± 3
C[C@]1(CS)C(=O)C[C@@H]1O  86 ± 3
C=C(O)C(C)(C=O)CS  89 ± 3

S/C=C\Cl  0
ClC1CS1  6 ± 1
S=CCCl  8 ± 1
C=C(S)Cl  13 ± 1
C=CSCl  23 ± 1

CCCNCCl  0
CCN(C)CCl  17 ± 2
CCCN(C)Cl  112 ± 2

C/C(=C/C=S)CCO  0
CC(/C=C\S)=C\CO  21 ± 2
C[C@H]1[C@H](C=S)[C@H]1CO  38 ± 2

CN(C)C1=CCC(F)C1  0
CC(F)CC#CN(C)C  137 ± 3
CC1C/C1=C(/F)N(C)C  144 ± 3
CC(C#CN(C)C)CF  151 ± 3

O=C(O)CC1CS1  0
O=C(O)/C=C/CS  8 ± 2
C=C(S)CC(=O)O  10 ± 2
O=C(O)C/C=C\S  10 ± 2
OC(O)=CC1CS1  88 ± 2

c1ccc(OC2CS2)cc1  0
C=C(S)Oc1ccccc1  10 ± 3
S/C=C/Oc1ccccc1  12 ± 3
O=C1C=CC=CC1CC=S  51 ± 3
C1=C[C@H]2C(=CC1)O[C@H]1S[C@H]12  68 ± 3

FC1=CC=CC1=S  0
FC1=C2SC2C=C1  141 ± 2
FC1=CCC2=C1S2  230 ± 2
FC1=C(S)C=C=C1  269 ± 9
FC1=CC=C=C1S  272 ± 9

NC1CCS1  0
N/C=C/CS  8 ± 2
NCC1CS1  11 ± 2
C=C(S)CN  16 ± 2
NCCC=S  23 ± 2
NC/C=C\S  26 ± 2

CNN1CCC1=O  0
CNNCC=C=O  79 ± 2
CNN1CC1C=O  114 ± 2
C/N=[NH+]/C/C=C/[O-]  207 ± 2